Computed reactions, easiest found (gas phase, electronic energies; reactants and products apart; closed-shell steps only; machine-learned potential)

Start: CN[C@@H](O)[C@](C)(Br)SC
1. CN.CSC(C)(Br)C=O; energy change 0.72 ± 0.03 eV, activation energy 1.96 ± 0.03 eV
2. C/N=C/C(C)(Br)SC.O; energy change 0.50 ± 0.03 eV, activation energy 2.54 ± 0.03 eV
3. CNC=O.CSC(C)Br; energy change 0.00 ± 0.03 eV, activation energy 2.70 ± 0.03 eV
4. CO.CSC(C)(Br)C=N; energy change 0.97 ± 0.03 eV, activation energy 4.15 ± 0.03 eV


Start: CO/C(F)=C(/C)C=O
1. CO/C=C(/C)C(=O)F; energy change -0.53 ± 0.02 eV, activation energy 2.20 ± 0.02 eV
2. CC(=C=O)C=O.CF; energy change 0.36 ± 0.02 eV, activation energy 3.08 ± 0.02 eV


Start: O=C(O)N(CF)CCl
1. C=NCF.O=C(O)Cl; energy change 1.39 ± 0.02 eV, activation energy 2.07 ± 0.03 eV
2. FCNCCl.O=C=O; energy change 0.01 ± 0.02 eV, activation energy 2.08 ± 0.02 eV
3. C=NCCl.O=C(O)F; energy change 1.07 ± 0.02 eV, activation energy 2.67 ± 0.02 eV
4. O/C(=N\CCl)OCF; energy change 1.07 ± 0.02 eV, activation energy 3.50 ± 0.02 eV
5. O/C(=N\CF)OCCl; energy change 1.13 ± 0.02 eV, activation energy 3.57 ± 0.03 eV
6. C=NC(=O)O.FCCl; energy change 1.41 ± 0.02 eV, activation energy 4.02 ± 0.02 eV
7. O=C=NCCl.OCF; energy change 1.36 ± 0.02 eV, activation energy 4.18 ± 0.02 eV
8. F/C=N/CCl.O=CO; energy change 1.22 ± 0.02 eV, activation energy 4.57 ± 0.02 eV


Start: O=C(O)N(B(O)O)c1cccs1
1. O=C=O.O[B-](O)=NC1=[S+]C=CC1; energy change 0.75 ± 0.04 eV, activation energy 1.55 ± 0.04 eV
2. O=C=O.O[B-](O)=NC1=[S+]CC=C1; energy change 0.62 ± 0.04 eV, activation energy 2.75 ± 0.04 eV
3. O=C1O[C@@H]2C=CS[C@H]2N1B(O)O; energy change 1.18 ± 0.04 eV, activation energy 2.83 ± 0.04 eV
4. O=C(O)C1C=C[S+]=C1N=[B-](O)O; energy change 1.07 ± 0.04 eV, activation energy 3.39 ± 0.04 eV


Start: C/C=C/NBO.CC(C)=NSN
1. C=C(C)N(SN)C(CC)NBO; energy change -0.34 ± 0.04 eV, activation energy 1.73 ± 0.04 eV
2. C=CC(NBO)N(SN)C(C)C; energy change 0.03 ± 0.04 eV, activation energy 2.04 ± 0.04 eV
3. C=C(C)N(SN)C(C)CNBO; energy change -0.23 ± 0.04 eV, activation energy 2.08 ± 0.04 eV


Start: CON(C(C)=O)C(=O)O
1. C/C(O)=N\C(=O)O.C=O; energy change -0.76 ± 0.03 eV, activation energy 2.27 ± 0.03 eV
2. C/C(O)=N/C(=O)O.C=O; energy change -0.98 ± 0.03 eV, activation energy 2.42 ± 0.03 eV
3. C=O.CC(=O)N=C(O)O; energy change -0.87 ± 0.03 eV, activation energy 2.50 ± 0.03 eV
4. C=C(O)N(OC)C(=O)O; energy change 0.96 ± 0.03 eV, activation energy 3.08 ± 0.03 eV
5. C=C=O.CONC(=O)O; energy change 1.41 ± 0.03 eV, activation energy 3.17 ± 0.03 eV


Start: C1CC2=C1OO2.N/C=C\OCCl
1. N=C[C@@H](OCCl)[C@@]12CC[C@@H]1OO2; energy change -3.24 ± 0.04 eV, activation energy 0.15 ± 0.04 eV


Start: C=C1C#CC(=O)CO1
1. C=C=C=C=C=O.C=O; energy change 0.71 ± 0.02 eV, activation energy 1.61 ± 0.02 eV
2. C#CC(=C)OC=C=O; energy change 0.01 ± 0.01 eV, activation energy 2.94 ± 0.02 eV
3. C=C1C#CC(O)=CO1; energy change 0.66 ± 0.02 eV, activation energy 3.16 ± 0.01 eV